Computed reactions, easiest found (gas phase, electronic energies; products apart; closed-shell steps only; machine-learned potential)

**CCSC(C)(F)CN=N**
- C=C(F)SCC.C=NN: activation energy 2.30 ± 0.03 eV   ΔE +0.98 ± 0.03 eV
- CCSC(C)(F)C=[N+]=[N-].[H][H]: activation energy 2.58 ± 0.03 eV   ΔE +1.21 ± 0.03 eV
- CCSC(C)(F)/C=N/N: activation energy 2.76 ± 0.03 eV   ΔE -0.25 ± 0.03 eV
- C/C(F)=C\N=N.CCS: activation energy 2.90 ± 0.03 eV   ΔE +0.76 ± 0.03 eV

---

**CC(C)[C@@H]1[C@H](C)C[C@H]1[SiH3]**
- CC(C)C(=C[SiH3])C(C)C: activation energy 3.64 ± 0.09 eV   ΔE -0.19 ± 0.03 eV

---

**CC(C)C(F)NN**
- CC(C)/C=N\N.F: activation energy 1.80 ± 0.02 eV   ΔE +0.46 ± 0.02 eV
- C/C=C/NN.CF: activation energy 4.30 ± 0.02 eV   ΔE +1.40 ± 0.02 eV